Isomers by computed energy, kJ/mol (gas phase, electronic energies; best shapes found; from a machine-learned potential, ±3 kJ/mol)

| isomer | energy |
|---|---|
| CSCN(C)/C=C\C(C)=O | 0 |
| CSCN(C)/C=C\CC=O | 44 |
| CSCN(C)/C=C\C1CO1 | 132 |

---

| isomer | energy |
|---|---|
| CC(=O)NCN(C)CC=N | 0 |
| CC(=O)NCN(C)/C=C/N | 0 |
| CC1=NCN(C)CC(N)O1 | 33 |
| C/C(O)=N\CN(C)/C=C/N | 64 |
| CC(=O)NCN(C)/[C-]=C/[NH3+] | 250 |

---

| isomer | energy |
|---|---|
| CN1CC(=O)OC1C[SiH3] | 0 |
| CN(/C=C/[SiH3])CC(=O)O | 17 |
| CN1CC(=O)OC([SiH3])C1 | 43 |
| CN(C=C(O)O)/C=C/[SiH3] | 110 |
| C=C(O)OC([SiH3])/C=N\C | 166 |

---

| isomer | energy |
|---|---|
| COC/C=C/N(C)CC#N | 0 |
| C=C=NC(/C=N\C)COC | 103 |
| C/N=C/C(COC)C1=NC1 | 127 |

---

| isomer | energy |
|---|---|
| C=C=CC(Br)C(=O)NCO | 0 |
| C=C1CC1(Br)C(=O)NCO | 18 |
| CC1=CC1(Br)C(=O)NCO | 30 |
| C=C=C[C@@H](Br)[C@@]1(O)NCO1 | 115 |
| C#CCO/C(=C/Br)NCO | 167 |

---

| isomer | energy |
|---|---|
| [SiH3]C1=CCCCO1 | 0 |
| O=CCC/C=C/[SiH3] | 18 |
| C=CCCC(=O)[SiH3] | 42 |
| O=C([SiH3])C1CCC1 | 55 |
| C=CC/C=C(\O)[SiH3] | 56 |